Calculated barriers (electronic energies, gas phase; ±0.5 kcal/mol)

FC(F)CSCS

| product | barrier (kcal/mol) | kind |
|---|---|---|
| C=S.FC(F)CS | 44.5 |  |
| F.F/C=C\SCS | 69.9 | loss of hydrogen fluoride |
| F.FC1CSCS1 | 70.8 | loss of hydrogen fluoride |
| FCC(F)SCS | 77.6 |  |

C#CCSCCC=C

| product | barrier (kcal/mol) | kind |
|---|---|---|
| CC1C=C=CSCC1 | 45.0 |  |